CC(=O)CCS(=O)(=O)Cl with 11 partners: lowest calculated barriers found (gas phase, electronic energies; relative to separate molecules; products apart, ions in contact; closed-shell steps only; ±0.8 kcal/mol)

barrier and reaction energy in kcal/mol
isoprene → C=CC(=C)CC(C)(O)CCS(=O)(=O)Cl   34.5   -10.3
1,3-butadiene → C=CCCO/C(C)=C\CS(=O)(=O)Cl   44.7   -1.5
methyl vinyl ether → COC(Cl)CS(=O)(=O)CCC(C)=O   49.7   -21.2
hydroxylamine → CC(=O)CCS(=O)(=O)NO.Cl   24.1   -4.4
hydrogen bromide → CC(O)(Br)CCS(=O)(=O)Cl   22.3   -10.1
hydrazine → CC(=O)CCS(=O)(O)(Cl)NN   44.1   35.8
phosphine → CC(=O)CCS(=O)(O)(P)Cl   63.3   43.3
ethanol → CCOS(=O)(O)(Cl)CCC(C)=O   40.9   31.6
water → CC(=O)CCS(=O)(=O)O.Cl   43.9   -8.9
N,N-dimethylvinylamine → CC(=O)CC=S(=O)([O-])Cl.CC=[N+](C)C   27.2   16.1
hydrogen fluoride → CC(=O)CCS(=O)(O)(F)Cl   35.5   31.3